Calculated reactions (gas phase, electronic energies; closed-shell steps only; from a machine-learned potential, ±0.8 kcal/mol)

CC(=O)OC(CCO)Oc1ccccc1
  CC(=O)O.OC/C=C\Oc1ccccc1   barrier 59.1 kcal/mol  (loss of acetic acid)

CC(=O)OC(C)N
  CC(=O)O.CC=N   barrier 24.1 kcal/mol  (loss of acetic acid)
  C=CN.CC(=O)O   barrier 37.2 kcal/mol  (loss of acetic acid)
  CC(N)=O.CC=O   barrier 50.9 kcal/mol  (loss of acetaldehyde)
  C[C@@H]1N[C@@](C)(O)O1   barrier 66.3 kcal/mol
  C=C(O)OC(C)N   barrier 72.8 kcal/mol  ([1,3] hydrogen shift)

CC(=O)NCC(Cl)OC(C)=O
  CC(=O)OC(Cl)C/N=C(\C)O   barrier 47.1 kcal/mol  ([1,3] hydrogen shift)
  CC1=NC[C@@H](Cl)O[C@](C)(O)O1   barrier 53.2 kcal/mol
  CC(=O)N/C=C\Cl.CC(=O)O   barrier 57.8 kcal/mol  (loss of acetic acid)
  CC(=O)N/C=C/Cl.CC(=O)O   barrier 59.9 kcal/mol  (loss of acetic acid)
  C=C(O)NCC(Cl)OC(C)=O   barrier 69.2 kcal/mol  ([1,3] hydrogen shift)
  C.CC(=O)OC(Cl)CN=C=O   barrier 90.0 kcal/mol  (loss of methane)
  CC(=N)O[C@@]1(C)OC[C@@H](Cl)O1   barrier 101.1 kcal/mol
  C=NC(C)=O.CC(=O)OCCl   barrier 108.4 kcal/mol

CC(=O)OC(C)OC(F)(F)F
  CC(=O)OC(F)(F)F.CC=O   barrier 47.0 kcal/mol  (loss of acetaldehyde)
  CC(=O)OC(C)F.O=C(F)F   barrier 52.7 kcal/mol
  CC(=O)F.CC=O.O=C(F)F   barrier 52.7 kcal/mol
  C=COC(F)(F)F.CC(=O)O   barrier 53.7 kcal/mol  (loss of acetic acid)
  C=C(O)OC(C)OC(F)(F)F   barrier 74.6 kcal/mol  ([1,3] hydrogen shift)
  C=C=O.CC(O)OC(F)(F)F   barrier 75.3 kcal/mol  (loss of ketene)
  CC(=O)OC(C)=O.FC(F)F   barrier 128.7 kcal/mol